Calculated reactions, lowest barriers found (electronic energies, gas phase; products apart, ions in contact; closed-shell steps only; from a machine-learned potential)

reaction, reaction energy, barrier (kcal/mol)
COCO/C(C)=[NH+]\CS -> C/C=[NH+]/CS.C=O.C=O | +27.3 ± 0.6 | 59.5 ± 0.6
COCO/C(C)=[NH+]\CS -> C=O.CO/C(C)=[NH+]\CS | +12.4 ± 0.6 | 73.0 ± 0.6
COCO/C(C)=[NH+]\CS -> C.C/C(=[NH+]/CS)OC=O | +11.6 ± 0.6 | 89.5 ± 0.6
CC1(F)C=C(F)NC1 -> Cc1c[nH]c(F)c1.F | -2.4 ± 0.6 | 36.9 ± 0.6
CC1(F)C=C(F)NC1 -> CC1=CC(F)=NC1.F | +0.2 ± 0.6 | 44.0 ± 0.6
CC1(F)C=C(F)NC1 -> CC1(F)CN=C(F)C1 | -10.3 ± 0.6 | 77.5 ± 0.6
CC1(F)C=C(F)NC1 -> C.FC1=CC(F)=NC1 | +13.1 ± 0.6 | 80.7 ± 0.6
CC1(F)C=C(F)NC1 -> CC1(F)C=C=NC1.F | +74.6 ± 2.1 | 90.6 ± 0.6